Isomers by computed energy, kcal/mol (gas phase, no zero-point energy; best shapes found; ±0.6 kcal/mol)

COC(=O)COCCS < COC1(O)COCCS1 < C=CSC(O)(CO)OC < COCCOCC(O)=S < CO/C(O)=C/OCCS
0.0, 5.8, 13.7, 17.9, 24.9

---

C=C(C(C)=O)C(=O)F < CC(=O)C(=C=O)CF < CC1=C(C(=O)F)CO1 < CC(=O)C1=C(F)OC1 < C=C1OC/C1=C(/O)F
0.0, 13.6, 18.2, 34.2, 45.7

---

C=C1CC(=C)[C@@H](C)N[C@H]1S < C=CCC(=C)C(C)NC=S < C=C1C[C@]2(C)[C@@H](C)N2[C@H]1S < C=C1CC(=C)[C@@H](C)[NH2+][C@H]1[S-]
0.0, 2.1, 6.3, 16.7

---

CC(=N)C1(C=O)C(=O)OC1=S < C=C(N)C1(C=O)C(=O)OC1=S < N=C1C[C@@]2(S)OC(=O)[C@@]12C=O
0.0, 1.5, 11.5

---

C=C[SiH2]C(O)(CO)C(C)=O < C=C1OCC[SiH2]C1(O)CO < C=C[SiH2]C(O)(CO)C(=C)O
0.0, 8.2, 16.3

---

CC(=O)/C(C)=C/[SiH3] < CC1=C(C)C1[SiH2]O < CC1=C([SiH3])C1(C)O
0.0, 4.2, 34.7

---

C[C@@H]1CC[C@]2(CO)C[C@H]1N2 < C=CC(C)CCC(=N)CO < C=C(CO)CCC(C)C=N < CC[C@@H](C)[C@H]1CC(CO)=N1 < CCCCC1(CO)CC=N1 < C=C[C@H]1C[C@](CC)(CO)N1
0.0, 6.3, 9.9, 11.9, 15.4, 20.0

---

C=NC(Cl)(CC)COC < C=NC(CC)COCCl < CC/C(COC)=N\CCl
0.0, 0.5, 1.6

---

C[C@@H]1SC[C@H](F)S1 < FC1CSCCS1 < C[CH-][S+]1CC(F)S1
0.0, 1.0, 42.9

---

C/C(O)=C1/CC(O)NO1 < C/C(O)=C(/CC=O)ON < CC(=O)[C@@]1(ON)C[C@H]1O
0.0, 5.7, 11.0